Halogen transfer, calculated barrier (gas phase, electronic energies; relative to the pair in contact; from a machine-learned potential)

(barrier; kJ/mol)
CC(=O)NCCl.O=[N+]=O → C=[NH+]C(C)=O.O=[N+]([O-])Cl: 49 ± 3
CC#[O+].CC(=O)NC(F)(F)F → CC(=O)F.CC(=O)[NH+]=C(F)F: 113 ± 3
CC(=O)NC(F)(F)F.C[C+](C)C → CC(=O)[NH+]=C(F)F.CC(C)(C)F: 83 ± 4
CC(=O)NBr.[Br-] → BrBr.CC(=N)[O-]: 201 ± 9
CC#[O+].CC(=O)NC(F)F → CC(=O)/[NH+]=C/F.CC(=O)F: 36 ± 3